Calculated relative energies of isomers, eV (gas phase, electronic energies; best shapes found; ±0.02 eV)

C=C[C@]12C[C@H](BN1)C(=C)S2 < C=CC1=CC(C(=C)S)BN1 < C=CC1=[NH+][BH-]2SC(=C)C2C1 < C=CC1=NBC(C)C(=C)S1 < C=CC1=NBC(C(C)=S)C1 < C=CC1=NBC(C(=C)S)C1
0.00, 0.31, 0.34, 0.69, 0.78, 1.08

---

ONC(F)=C=C([SiH3])Br < ONC1(Br)[SiH2]/C1=C\F < ONC(Br)=C=C(F)[SiH3] < ONC([SiH3])(Br)C#CF
0.00, 0.13, 0.19, 0.81

---

CB1OCCC1C < C=CC(C)B(C)O < CBOC/C=C\C < C[BH-]1[O+]=CCC1C < C=BOCCCC
0.00, 0.30, 1.17, 1.77, 2.03

---

N=CC1NCCS1 < N[C@H]1[C@H]2SCCN12 < N=C/C=N\CCS < C=NC(N)/C=[S+]/[CH2-]
0.00, 0.69, 0.73, 2.38